Calculated reaction energies (electronic energies, gas phase; relative to separate molecules; ±0.7 kcal/mol)

From CPCCS.S=CC1=CS1
1. CPCCSC1S/C1=C/S; energy change -43.8 kcal/mol  (addition)
2. CPCCSS/C=C1\CS1; energy change -49.9 kcal/mol  (addition)
3. C[PH2]1CCSC(C2=CS2)S1; energy change -1.8 kcal/mol
4. S/C=C1/SC1CPCCS; energy change -43.3 kcal/mol  (addition)